Isomers by computed energy, eV (gas phase, no zero-point energy; best shapes found; ±0.03 eV)

C=C(CN)C(S)(C=N)CN  0.00
C[C@]1(CN)S[C@]12CN[C@H]2N  0.06
C=C(CN)[C@]1(S)CN[C@H]1N  0.31